Easiest reactions found, calculated (electronic energies, gas phase; from a machine-learned potential)

OC1=C=CCCC1=S
1. [O-]C1=C=CCCC1=[SH+]; Ea = 92 ± 9 kJ/mol, reaction energy 82 ± 9 kJ/mol
2. O=C1C=CCCC1=S; Ea = 134 ± 2 kJ/mol, reaction energy -172 ± 2 kJ/mol